Addition, calculated barrier and reaction energy (gas phase, no zero-point energy; relative to separate molecules; closed-shell steps only)

(barrier, reaction energy; kcal/mol)
- CNC(F)N=O.NN=C=C(N)O → CNC(F)NO/C(=N\N)C(=N)O: 7 ± 1, -63 ± 1
- NOC(F)C=S.O=C1C=NC1Cl → NO/C(F)=C\SN1CC(=O)C1Cl: 26 ± 1, -12 ± 1
- BC(=O)C(=C)Cl.COC1(F)CN1 → B/C(O)=C(\Cl)CCOC1(F)CN1: 50 ± 2, -24 ± 1
- O=C1CC=CS1.O=c1o[nH]cc1F → O=C1C=C[C@@H]([C@@]2(O)ONC=C2F)S1: 38 ± 1, -2 ± 1
- C1CN2CC2N1.O=COC(=O)F → O=CO[C@@](O)(F)[C@H]1CN[C@@H]2CN21: 82 ± 1, -14 ± 1
- N/N=C1/NOS1.N=C1C=COC1 → N=N[C@@]1([C@H]2CC(=N)CO2)NOS1: 43 ± 1, -6 ± 1
- CN(N)C=S.FCC([SiH3])Cl → C[N+](N)(C[S-])[SiH2]C(Cl)CF: 39 ± 1, 1 ± 1
- C=CCC1NS1.C=COC=O → C=COCOC/C=C/C1NS1: 53 ± 1, 4 ± 1
- CC(F)CC=O.CCPNC → CCP(NC)OCCC(C)F: 38 ± 1, -33 ± 1
- CC/N=C(/C)S.ClC1N=CCO1 → CC/N=C(\S)C[C@@H]1CO[C@H](Cl)N1: 79 ± 1, -19 ± 1
- CC#CC(C)=N.O[C@@H]1O[C@@H]1Cl → CC(N)=C=C(C)[C@]1(Cl)O[C@H]1O: 52 ± 1, -22 ± 1
- C=C/N=C/OC.NC1=C(CCl)C1 → CO/C=N/[C@@H](C)[C@@]1(N)C/C1=C/Cl: 34 ± 1, -34 ± 1
- C[C@@H](Cl)[C@H](S)Br.N/C=C(\O)F → C[C@@H](Cl)[C@@H](Br)S[C@](O)(F)CN: 44 ± 1, -24 ± 1
- C=CC(Br)OC.COC12CC1=N2 → CO[C@@H](Br)CCN1C2=C[C@@]21OC: 33 ± 1, -4 ± 1
- BrC1=CNOC1.Nc1ccsc1 → NC1=CS[C@@H]([C@@]2(Br)C=NOC2)C1: 30 ± 1, -25 ± 1
- C=NSC.CCCNPS → CCCN[PH](=S)CNSC: 13 ± 1, -31 ± 1
- C#C/C=C\C=C.CCB(N)CO → C#C/C=C\C(C)OCB(N)CC: 53 ± 1, -16 ± 1
- C=CC(=O)CN.FC(F)C1=CN1 → C=CC(O)(CN)N1C=C1C(F)F: 27 ± 1, -14 ± 1
- COC1(C)CN1.N=C1CC1=S → CO[C@@]1(C)N[C@@H]1SC1=C(N)C1: 41 ± 1, -22 ± 1
- C1NNCON1.C=C(S)P(C)O → CP(O)C(S)CN1CNOCN1: 44 ± 1, -10 ± 1
- CC(Cl)C#CN.CC1CC=NS1 → C[C@@H](Cl)[C@@H]([C]N)C[C@H]1CC=NS1: 52 ± 1, -9 ± 1
- C1=CNNCN1.C=C(C#N)CCl → N#C[C@@H](CCl)C[C@@H]1C=NNCN1: 36 ± 1, -33 ± 1
- N#CC1=NOO1.N/N=C(/F)P → N#CC1(N(N)C(F)=P)NOO1: 36 ± 1, 4 ± 1
- NOC(F)C=S.O=C1C=NC1Cl → NO[C@@H](F)[C@@H](S)[C@@H]1N=C(Cl)C1=O: 23 ± 1, -34 ± 1
- C=C(P)CCO.NNSC(F)=S → C=C(P)CCOSC(F)SNN: 70 ± 1, 8 ± 1